Lowest calculated barriers found (gas phase, no zero-point energy; relative to separate molecules; products apart, ions in contact; closed-shell steps only)

From CCNC(F)=S.COBC(=O)F

| product | barrier (kcal/mol) | reaction energy (kcal/mol) |
|---|---|---|
| CC/N=C(/F)SC(O)(F)BOC | 35 ± 1 | 12 ± 1 |

From C=C1PC2=CCN2C1=C

| product | barrier (kcal/mol) | reaction energy (kcal/mol) |
|---|---|---|
| C=Cc1nc(=C)c(=C)[pH]1 | 24 ± 1 | -28 ± 1 |
| C=C1P=C2CCN2C1=C | 53 ± 1 | -17 ± 1 |
| C=C1N2C=C[C@@]23P[C@@]13C | 54 ± 1 | 28 ± 1 |
| C=C1[P-]C2=CC[NH+]2C1=C | 55 ± 1 | 26 ± 1 |
| C=C=C1CC2CN=C2P1 | 73 ± 1 | 8 ± 1 |
| C=C=C1CC2CN1C2=P | 81 ± 2 | 29 ± 1 |

From CC(=O)C1CCCC(=S)O1

| product | barrier (kcal/mol) | reaction energy (kcal/mol) |
|---|---|---|
| C/C1=C/CCCC(=O)SO1 | 48 ± 1 | 16 ± 1 |
| CC(=O)/C=C/CCC(=O)S | 55 ± 1 | 1 ± 1 |
| C[C@@]1(O)SC2=CCC[C@H]1O2 | 59 ± 1 | 31 ± 1 |
| C=C1O[C@@]2(S)CCC[C@@H]1O2 | 59 ± 1 | 7 ± 1 |
| CC(=O)C1=[O+]C([S-])CCC1 | 64 ± 1 | 49 ± 2 |
| CC(=O)C(=O)CCCC=S | 65 ± 1 | 11 ± 1 |
| O=C1C[C@@]2(S)CCC[C@@H]1O2 | 72 ± 1 | -6 ± 1 |
| C[C@@]1(O)[C@@H]2CC[C@H]1C(=S)O2 | 77 ± 1 | -4 ± 1 |
| CC(=O)C(O)CCC=C=S | 77 ± 1 | 21 ± 1 |

From C/N=C/CC(C)(F)NF

| product | barrier (kcal/mol) | reaction energy (kcal/mol) |
|---|---|---|
| C/N=C/C/C(C)=N/F.F | 46 ± 1 | 5 ± 1 |
| C.C/N=C/C/C(F)=N/F | 103 ± 1 | 17 ± 1 |

From CCOC(C)(C)/C=C/CP

| product | barrier (kcal/mol) | reaction energy (kcal/mol) |
|---|---|---|
| CCOC(C)(C)CC1CP1 | 61 ± 2 | -4 ± 1 |
| C=C.CC(C)(O)/C=C/CP | 70 ± 1 | 16 ± 1 |

From C=NC(C)CBr.CC1(O)C=CN1

| product | barrier (kcal/mol) | reaction energy (kcal/mol) |
|---|---|---|
| C/C(CBr)=N\C[C@@H]1C[C@](C)(O)N1 | 31 ± 1 | -38 ± 1 |
| C[C@@H](CBr)NC[C@@H]1C=N[C@@]1(C)O | 35 ± 1 | -25 ± 1 |

From C[SiH2]P1OC(C)(C)C1=N

| product | barrier (kcal/mol) | reaction energy (kcal/mol) |
|---|---|---|
| CC(C)=C=N.C[SiH2]P=O | 51 ± 2 | 35 ± 1 |
| C/[SiH]=P\C(=N)C(C)(C)O | 52 ± 1 | 10 ± 1 |
| C[SiH]1OC(C)(C)C(=N)P1 | 52 ± 2 | -37 ± 1 |
| C/[SiH]=P\OC(C)(C)C=N | 56 ± 1 | 16 ± 1 |
| CP1[SiH2]OC(C)(C)C1=N | 59 ± 2 | -29 ± 1 |
| C[SiH2]POC(C)(C)C#N | 72 ± 1 | -4 ± 1 |
| C[SiH2]P(C#N)OC(C)C | 87 ± 1 | -14 ± 1 |

From N/C(O)=C\P.OC/C=C(/O)F

| product | barrier (kcal/mol) | reaction energy (kcal/mol) |
|---|---|---|
| [NH2+]=C(O)CP.[O-]/C(F)=C/CO | 1 ± 1 | -11 ± 1 |